Loss of methanol: 6 computed examples (electronic energies, gas phase; products apart, ions in contact; closed-shell steps only; from a machine-learned potential, ±2 kJ/mol)

barrier, reaction energy in kJ/mol
CC(C)(CO)[N+](=O)O>>CC(CO)=[N+]=O.CO  364  90
CC/C=C(\COC)C(O)O>>C=C(/C=C\C)C(O)O.CO  294  72
C[C@@H]1CO[C@H](N)N1O>>CO.NC1N=CCO1  401  -33
CC=C=CC(C)(N)OC>>CC=C=CC(C)=N.CO  208  49
C#COC(CCC)COC>>C#COC(=C)CCC.CO  318  57
C/C=C/[SiH](Cl)/N=C(/C)OC>>C=C=N[SiH](Cl)/C=C/C.CO  302  128